Calculated relative energies of isomers, kJ/mol (electronic energies, gas phase; best shapes found; from a machine-learned potential)

| isomer | energy |
|---|---|
| [C-]#[N+]CC=C=O | 0 |
| O=C=C1C=NC1 | 33 ± 2 |
| C=NC=C=C=O | 52 ± 2 |
| O=CC1=CN=C1 | 157 ± 2 |
| C#[N+]CC#C[O-] | 299 ± 9 |